Calculated relative energies of isomers, kcal/mol (gas phase, no zero-point energy; best shapes found)

C/N=C1/CCCC(C)CC1 < C/C=C1/CCC(C)(C)N1C < C=C(C)CC/C(CC)=N\C < C=C(C)CC/C(=C\C)NC
0.0, 5.6 ± 0.7, 16.2 ± 0.7, 19.0 ± 0.7

C[C@H]1N=C(F)[C@]1(F)Br < C/C=N/C(F)=C(\F)Br < C=CN/C(F)=C(\F)Br
0.0, 3.6 ± 0.6, 10.9 ± 0.6

CN/C(=N\C=S)N(C)Br < CN/C(=N/C=S)N(C)Br < CNC1(N(C)Br)N=CS1
0.0, 3.2 ± 0.7, 15.3 ± 0.7

CC1(F)CC(O)(O)SSS1 < CSC(F)(CC(=O)O)SS < CSC1(F)CC(O)(O)SS1 < CSC(F)(CC(=O)O)[SH]=S
0.0, 6.6 ± 0.7, 15.3 ± 0.7, 25.1 ± 0.7

COC1=C[C@H](C)N[C@@H]1C < C/C=C1/N[C@H](C)[C@H]1OC < CC#C[C@H](OC)[C@@H](C)N
0.0, 20.9 ± 0.6, 25.3 ± 0.6

CO/C(CS(C)(=O)=O)=N/CNC(C)=O < CO/C(CS(C)(=O)=O)=N/C/N=C(\C)O < C=S(=O)(O)C/C(=N\CNC(C)=O)OC
0.0, 15.5 ± 1.0, 47.4 ± 1.0

C[SiH]1CNSC2=C1CC2=S < C=C1C(=C=S)SNC[SiH]1C < C=C(C(=S)C=S)[SiH](C)C=N < C=C1[C@]2(C=S)SNC[Si@]12C < C[Si@H]1[C@H]2NSC(=C=S)[C@]21C
0.0, 1.4 ± 0.7, 5.9 ± 0.7, 18.0 ± 0.7, 18.6 ± 0.7

CCN(C)C(C)=O < CC/N=C(\C)OC < CCNC1(C)CO1
0.0, 17.1 ± 0.5, 33.0 ± 0.5

CC1OBC(=C=N)C1=O < C=COBC(=C=O)C=N < O=C1C2=CNCC1OB2 < C=CO/B=C(/C=N)C=O
0.0, 17.2 ± 0.6, 34.0 ± 0.6, 43.0 ± 0.6

CC/N=C(\Cc1cccs1)OC < CC/N=C(\C=C1\C=CCS1)OC < C/C=N/[C@]1(OC)C[C@]12CC=CS2 < CC/N=C(\CC#CCC=S)OC < COC1=N[C@H](C)[C@H]2C=C[C@H](C1)S2
0.0, 13.6 ± 0.8, 36.4 ± 0.8, 52.4 ± 0.8, 76.9 ± 0.9